Computed activation energies (gas phase, no zero-point energy; ±3 kJ/mol)

Reactions of C[SiH2]C1([SiH3])[BH2-][O+]=C(C)C1

| product | barrier (kJ/mol) |
|---|---|
| C[SiH2][C@@]1([SiH3])BO[C@H](C)C1 | 119 |
| C=C1CC([SiH3])([SiH2]C)[BH2-][OH+]1 | 319 |
| BOC=C.C=C([SiH3])[SiH2]C | 328 |

Reactions of C#CCC(Cl)(CCC)OC

| product | barrier (kJ/mol) |
|---|---|
| C#C/C=C(/CCC)OC.Cl | 148 |
| C#C/C=C(/Cl)CCC.CO | 288 |
| C#CCC(=O)CCC.CCl | 302 |